Addition: 19 computed examples (electronic energies, gas phase; relative to separate molecules; closed-shell steps only; machine-learned potential)

barrier, reaction energy in kcal/mol
BO.C=CCO → OBCCCO: 13.2 ± 0.4, -35.7 ± 0.4
NCO.O=[O+][O-] → OCNOOO: 23.0 ± 0.4, -18.4 ± 0.4
C1=COPC=C1.CSCC(C)=N → CSC[C@](C)(N)[C@@H]1C=COP=C1: 27.5 ± 0.8, -18.5 ± 0.8
C=C=C1CC1F.NNN=O → N/N=N/OC/C=C1/CC1F: 38.7 ± 0.7, -31.3 ± 0.7
C=C(C)CO.c1ccoc1 → C/C(=C\O)CC1CC=CO1: 42.3 ± 0.4, -11.0 ± 0.4
C=CC(=C)C.OCc1cccs1 → C=C(C)CCC1C=CS/C1=C\O: 43.5 ± 0.8, -6.8 ± 0.9
Cl.OCc1ccccc1 → OC[C@H]1C=CC=C[C@@H]1Cl: 47.1 ± 0.7, 16.0 ± 0.7
N#CCCO.c1ccoc1 → N#CCCOC1CC=CO1: 53.5 ± 0.7, -5.3 ± 0.7
C=CC(=C)C.OCCF → C/C=C(/C)CC(O)CF: 54.5 ± 2.1, -24.0 ± 0.6
C=CO.OCc1ccncc1 → O/C=C/C1C=C(CO)CC=N1: 54.7 ± 0.8, 9.1 ± 0.8
C1=CCC=C1.OCCCO → OCC[C@H](O)[C@@H]1C=CCC1: 55.7 ± 2.0, -21.8 ± 0.4
C=CC(=C)C.CP(C)CO → C=C(C)C(C)CP(C)CO: 57.1 ± 2.1, -19.6 ± 0.7
C#N.OCB(O)O → N=COCB(O)O: 57.8 ± 0.5, -11.6 ± 0.5
C1=CCC=C1.OCC1CC1 → OC[C@H]1C[C@H]1[C@@H]1C=CCC1: 58.1 ± 0.4, -18.7 ± 0.4
NC(=O)CO.c1c[nH]cn1 → NC(=O)COC1N=CCN1: 58.7 ± 0.7, 8.4 ± 0.7
C#CCO.C=CC=C → C/C=C/CC#CCO: 63.1 ± 0.4, -25.4 ± 0.3
CC(=O)CCO.Nc1ccccc1 → NC1(CC(=O)CCO)C=CCC=C1: 69.8 ± 0.9, 16.4 ± 0.9
CO.c1ccncc1 → OCC1C=CCN=C1: 69.9 ± 0.6, 7.8 ± 0.6
C#N.OCCO → C=NOCCO: 87.2 ± 0.4, 24.3 ± 0.4